Calculated reactions, lowest barriers found (gas phase, electronic energies; reactants and products apart; closed-shell steps only)

reaction, barrier, reaction energy (kJ/mol)
CNC1(C#CO)CN1>>C[NH2+]C1(C#C[O-])CN1  146 ± 2  16 ± 2
CNC1(C#CO)CN1>>C/N=C(\C#CO)CN  161 ± 9  -84 ± 2
CNC1(C#CO)CN1>>CNC1=C=C(O)NC1  200 ± 2  -137 ± 2
CNC1(C#CO)CN1>>C#CO.C/N=C1/CN1  323 ± 2  118 ± 2
CN(C#CO)CN>>C=N.CN=C=CO  156 ± 2  22 ± 2
CN(C#CO)CN>>C[N+](=C=C[O-])CN  223 ± 2  -38 ± 2
CN(C#CO)CN>>CN=C=C(O)CN  233 ± 2  -94 ± 2
COC(C)SC.OC#CPO>>CO[C@@H](C)[C@@](O)(C#[PH]O)SC  294 ± 9  22 ± 3
C#CN1CNC1S>>C=C=NCNC=S  101 ± 2  -167 ± 2
C#CN1CNC1S>>C#CN(C=S)CN  138 ± 2  -97 ± 2
C#CN1CNC1S>>C#CN=C.N=CS  141 ± 2  17 ± 2
C#CN1CNC1S>>C#CNCNC=S  141 ± 2  -104 ± 2
C#CN1CNC1S>>C#C[N-]C(S)[NH+]=C  158 ± 2  98 ± 2
C#CN1CNC1S>>C#C/N=C/S.C=N  162 ± 2  18 ± 2